Calculated reactions, lowest barriers found (gas phase, electronic energies; reactants and products apart; closed-shell steps only)

Reactions of COCCCC(=O)Cl

| product | barrier (kcal/mol) | reaction energy (kcal/mol) |
|---|---|---|
| COCCC=C=O.Cl | 42.1 ± 0.6 | +30.1 ± 0.6 |
| COC(Cl)CCC=O | 65.2 ± 0.6 | +8.4 ± 0.6 |
| C=C(O)Cl.C=COC | 70.1 ± 0.6 | +40.9 ± 0.6 |
| O=CCCCOCCl | 76.0 ± 0.6 | +10.6 ± 0.6 |
| COCC/C=C(/O)Cl | 76.8 ± 0.6 | +20.4 ± 0.6 |
| CO[C@H]1CC[C@@]1(O)Cl | 93.3 ± 0.6 | +18.4 ± 0.6 |

Reactions of C1=C2NSOC12.CCC1C=NO1

| product | barrier (kcal/mol) | reaction energy (kcal/mol) |
|---|---|---|
| CC[C@H]1O[N-][C@@H]1[C@@H]1C2=[NH+]SO[C@@H]21 | 17.3 ± 0.8 | -2.3 ± 2.2 |

Reactions of S=C1O[C@H]2C=C[C@@H]12

| product | barrier (kcal/mol) | reaction energy (kcal/mol) |
|---|---|---|
| O=C1S[C@@H]2C=C[C@H]12 | 27.1 ± 0.5 | -22.0 ± 0.5 |
| S=c1cccco1 | 34.9 ± 2.1 | -42.0 ± 0.5 |
| C1=CC=C1.O=C=S | 36.6 ± 0.5 | +15.7 ± 0.5 |
| O=C/C=C\C=C=S | 37.1 ± 0.5 | -19.3 ± 0.5 |

Reactions of C=C1C(O)OCCC1(C)C

| product | barrier (kcal/mol) | reaction energy (kcal/mol) |
|---|---|---|
| C=C(C=O)C(C)(C)CCO | 43.5 ± 0.4 | +5.5 ± 0.4 |
| C/C(=C\O)C(C)(C)CC=O | 60.0 ± 0.4 | +5.2 ± 0.4 |
| C/C(=C/O)C(C)(C)CC=O | 61.8 ± 0.4 | +5.1 ± 0.4 |
| CC1(C)CCO[C@H]2O[C@]21C | 66.5 ± 0.4 | +6.5 ± 0.4 |
| CC1(C)[C@H]2CO[C@H](O)[C@]21C | 87.8 ± 2.0 | +6.7 ± 0.4 |

Reactions of CCOCC(O)S

| product | barrier (kcal/mol) | reaction energy (kcal/mol) |
|---|---|---|
| CCOCC=S.O | 39.1 ± 0.5 | +14.8 ± 0.5 |
| CCOCC=O.S | 51.9 ± 0.5 | +13.7 ± 0.5 |
| CCO.O=CCS | 55.1 ± 0.5 | +7.9 ± 0.5 |
| CCO/C=C/O.S | 68.6 ± 0.5 | +22.0 ± 0.5 |
| C=C(O)S.CCO | 74.4 ± 0.5 | +14.0 ± 0.5 |
| CCOC.OC=S | 80.5 ± 0.5 | +12.4 ± 0.5 |

Reactions of S=C=C1CCONC1

| product | barrier (kcal/mol) | reaction energy (kcal/mol) |
|---|---|---|
| NC1OCCC1=C=S | 75.5 ± 0.6 | -36.5 ± 0.6 |
| C=CC(=C=S)CNO | 79.7 ± 0.6 | +8.7 ± 0.6 |